Calculated reactions, lowest barriers found (gas phase, electronic energies; reactants and products apart; closed-shell steps only)

FC1CC=CN=C1N(F)Cl
1. F[C@@H]1CC=CN2N(Cl)[C@]12F; Ea = 124 ± 9 kJ/mol; reaction energy -57 ± 3 kJ/mol
2. F/N=C1\N=C[C@@H](Cl)C[C@H]1F; Ea = 156 ± 9 kJ/mol; reaction energy -138 ± 3 kJ/mol  ([1,5] shift of a group)
3. F[C@@H]1C=CC=N[C@@H]1N(F)Cl; Ea = 182 ± 3 kJ/mol; reaction energy 11 ± 3 kJ/mol  ([1,5] hydrogen shift)
4. F[C@@H]1C=CC=N[C@H]1N(F)Cl; Ea = 198 ± 3 kJ/mol; reaction energy 3 ± 3 kJ/mol  ([1,5] hydrogen shift)
5. FC1=C(N(F)Cl)N=CCC1; Ea = 209 ± 3 kJ/mol; reaction energy 9 ± 3 kJ/mol  ([1,5] hydrogen shift)
6. FC1C=NC(N(F)Cl)=CC1; Ea = 266 ± 3 kJ/mol; reaction energy 2 ± 3 kJ/mol  ([1,5] shift of a group)

C#CCONC.FC1=CN=CC1
1. CNOCC1=C[C@@H]2C[C@@]1(F)C=N2; Ea = 79 ± 4 kJ/mol; reaction energy -175 ± 4 kJ/mol  ([4+2] cycloaddition)
2. CNOCC1=C[C@@]2(F)C=N[C@@H]1C2; Ea = 81 ± 4 kJ/mol; reaction energy -177 ± 4 kJ/mol  ([4+2] cycloaddition)
3. CNOC=C=C[C@@H]1N=CC[C@H]1F; Ea = 149 ± 4 kJ/mol; reaction energy -120 ± 4 kJ/mol  (addition)

C/C=C(\CC#N)C1CC1
1. C=C(C)/C(=C/C)CC#N; Ea = 305 ± 9 kJ/mol; reaction energy -34 ± 3 kJ/mol
2. N=C1CC=C(C2CC2)C1; Ea = 386 ± 3 kJ/mol; reaction energy -4 ± 3 kJ/mol
3. C=C=N.CC=C=C1CC1; Ea = 389 ± 3 kJ/mol; reaction energy 296 ± 3 kJ/mol
4. C/C=C1\CC(=N)[C@@H]2C[C@H]12; Ea = 402 ± 3 kJ/mol; reaction energy -13 ± 3 kJ/mol

CC1=NC[C@@H](N)[C@H](O)C1
1. CC1=NCC(N)C=C1.O; Ea = 274 ± 3 kJ/mol; reaction energy 62 ± 3 kJ/mol  (loss of water)
2. CC1=NCC(N)=CC1.O; Ea = 324 ± 3 kJ/mol; reaction energy 40 ± 3 kJ/mol  (loss of water)
3. CC(C)=NCC(N)C=O; Ea = 396 ± 3 kJ/mol; reaction energy 61 ± 3 kJ/mol
4. C/C(CC=O)=N/CCN; Ea = 401 ± 3 kJ/mol; reaction energy 76 ± 3 kJ/mol
5. C/N=C(/C)CC(O)C=N; Ea = 442 ± 3 kJ/mol; reaction energy 89 ± 3 kJ/mol
6. C=N/C(C)=C\C(O)CN; Ea = 463 ± 3 kJ/mol; reaction energy 108 ± 3 kJ/mol
7. C/C(C[CH-][OH2+])=N/CC=N; Ea = 490 ± 3 kJ/mol; reaction energy 416 ± 3 kJ/mol

FC1(S)OCCO1
1. F.S=C1OCCO1; Ea = 138 ± 2 kJ/mol; reaction energy 7 ± 2 kJ/mol  (loss of hydrogen fluoride)
2. OCCOC(F)=S; Ea = 167 ± 2 kJ/mol; reaction energy 17 ± 2 kJ/mol
3. O=C(S)OCCF; Ea = 234 ± 2 kJ/mol; reaction energy -48 ± 2 kJ/mol
4. C1CO1.O=C(F)S; Ea = 321 ± 2 kJ/mol; reaction energy 100 ± 2 kJ/mol
5. CC=O.O=C(F)S; Ea = 336 ± 2 kJ/mol; reaction energy -10 ± 2 kJ/mol  (loss of acetaldehyde)

C[C@@H]1N[C@@]12CO2.N=C=C=CF
1. CC1N=C1CO.N#C/C=C/F; Ea = 34 ± 3 kJ/mol; reaction energy -205 ± 3 kJ/mol